Loss of chloride, calculated (gas phase, electronic energies; relative to the pair in contact; products in contact; closed-shell steps only)

(barrier, reaction energy; kcal/mol)
CC(=O)[O-].ClC1CO1 → C=C=O.CC(=O)O.[Cl-]: 46 ± 2, -38 ± 1
ClCC1CO1.[OH-] → C=C1CO1.O.[Cl-]: 7 ± 1, -31 ± 1
ClC1CO1.[F-] → C=C=O.F.[Cl-]: 33 ± 2, -57 ± 1
ClCC1CO1.[BH4-] → B.C=CCO.[Cl-]: 41 ± 1, -14 ± 1
ClCC1CO1.[BH4-] → B.CC1CO1.[Cl-]: 17 ± 1, -15 ± 1
ClCC1CO1.[OH-] → O.[CH]OC=C.[Cl-]: 64 ± 2, 7 ± 1